Computed reactant, transition state and product (gas phase, no zero-point energy; from a machine-learned potential, ±4 kJ/mol)

C#Cc1ccc(C#N)cc1.C[S-] → CS/C=[C-]\c1ccc(C#N)cc1 (addition)

20
reactant, positions in Å
C -1.100 0.924 3.061
C -1.036 0.793 1.863
C -0.949 0.629 0.443
C 0.018 -0.212 -0.111
C 0.099 -0.367 -1.487
C -0.790 0.319 -2.314
C -0.730 0.173 -3.741
N -0.712 0.077 -4.896
C -1.763 1.166 -1.765
C -1.839 1.319 -0.393
H -1.128 1.020 4.117
H 0.735 -0.772 0.482
H 0.867 -1.025 -1.872
H -2.444 1.691 -2.418
H -2.584 1.969 0.043
C 2.628 -1.675 1.919
S 2.727 -2.297 0.201
H 2.844 -0.604 1.975
H 1.635 -1.832 2.353
H 3.344 -2.185 2.567

20
transition state, 27 kJ/mol above the reactant
C -0.141 0.452 2.238
C -0.532 0.940 1.170
C -0.534 0.763 -0.247
C 0.505 0.014 -0.831
C 0.544 -0.182 -2.198
C -0.455 0.361 -3.015
C -0.415 0.170 -4.433
N -0.386 0.021 -5.583
C -1.500 1.095 -2.444
C -1.533 1.294 -1.075
H 0.030 0.432 3.290
H 1.246 -0.422 -0.171
H 1.338 -0.765 -2.645
H -2.271 1.507 -3.080
H -2.333 1.866 -0.627
C 1.257 -1.673 4.059
S 1.133 -1.871 2.256
H 1.541 -0.651 4.336
H 0.309 -1.902 4.552
H 2.015 -2.338 4.474

20
product, -37 kJ/mol relative to the reactant
C 0.065 0.365 2.251
C 0.131 1.069 1.140
C 0.077 0.753 -0.217
C 1.245 0.372 -0.950
C 1.212 0.143 -2.305
C 0.018 0.286 -3.040
C -0.010 0.064 -4.441
N -0.035 -0.115 -5.591
C -1.147 0.661 -2.341
C -1.121 0.889 -0.986
H 0.166 0.777 3.254
H 2.173 0.254 -0.406
H 2.115 -0.160 -2.820
H -2.075 0.766 -2.886
H -2.028 1.185 -0.474
C -0.195 -1.647 4.106
S -0.180 -1.433 2.317
H 0.741 -1.301 4.546
H -1.026 -1.106 4.558
H -0.310 -2.708 4.314

Bond lengths, start to saddle to product (Å; atoms in order): C1-S17 5.76, 2.65, 1.82


C[SiH2]C#CC(C)=S → C=C(S)C#C[SiH2]C ([1,3] hydrogen shift)

15
reactant, positions in Å
C -0.406 -3.036 0.747
Si -0.762 -1.330 1.389
C -0.187 -0.071 0.194
C 0.208 0.748 -0.618
C 0.665 1.739 -1.533
C 0.629 3.152 -1.029
S 1.193 1.322 -3.017
H 0.657 -3.150 0.543
H -0.701 -3.793 1.473
H -0.950 -3.217 -0.180
H -0.062 -1.083 2.663
H -2.208 -1.121 1.591
H 1.260 3.237 -0.145
H -0.386 3.408 -0.725
H 0.972 3.838 -1.797

15
transition state, 249 kJ/mol above the reactant
C -0.144 -3.079 0.760
Si -0.591 -1.451 1.535
C -0.218 -0.080 0.379
C 0.030 0.817 -0.408
C 0.317 1.861 -1.314
C 0.356 3.239 -1.008
S 0.846 1.603 -2.918
H 0.917 -3.112 0.522
H -0.370 -3.900 1.440
H -0.705 -3.231 -0.162
H 0.187 -1.208 2.763
H -2.029 -1.388 1.852
H 0.467 3.575 0.016
H -0.274 3.867 -1.629
H 1.131 3.135 -2.273

15
product, +19 kJ/mol relative to the reactant
C -0.056 -3.050 0.649
Si -0.538 -1.485 1.527
C -0.206 -0.042 0.457
C 0.011 0.921 -0.254
C 0.273 2.025 -1.120
C 0.172 3.295 -0.704
S 0.732 1.522 -2.751
H 1.003 -3.038 0.393
H -0.245 -3.915 1.284
H -0.628 -3.168 -0.270
H 0.232 -1.317 2.773
H -1.975 -1.488 1.858
H -0.115 3.503 0.315
H 0.374 4.124 -1.365
H 0.888 2.760 -3.235

Changing bonds at start, saddle and product (Å; atoms numbered as listed): C6-H15 1.08, 1.49, 2.68; S7-H15 2.81, 1.69, 1.34


O=C(CCC(=O)c1ccccc1)OC(F)(F)F → OC1(c2ccccc2)CC=C(OC(F)(F)F)O1

26
reactant, positions in Å
O -2.251 -0.795 -1.408
C -1.840 -1.785 -0.888
C -1.267 -1.903 0.493
C -0.739 -0.567 0.973
C 0.497 -0.164 0.195
O 0.918 -0.877 -0.695
O -1.884 -3.034 -1.483
C -2.469 -3.139 -2.716
F -1.857 -2.406 -3.627
F -2.383 -4.410 -3.068
F -3.749 -2.798 -2.683
C 1.189 1.105 0.558
C 0.657 1.998 1.488
C 1.340 3.168 1.802
C 2.559 3.444 1.196
C 3.096 2.555 0.268
C 2.412 1.393 -0.053
H -0.494 -2.665 0.488
H -2.075 -2.253 1.140
H -0.493 -0.609 2.035
H -1.500 0.205 0.851
H -0.291 1.795 1.965
H 0.922 3.860 2.519
H 3.090 4.352 1.448
H 4.045 2.770 -0.204
H 2.805 0.690 -0.773

26
transition state, 205 kJ/mol above the reactant
O -1.205 -0.691 -0.813
C -1.391 -1.840 -0.374
C -0.737 -2.349 0.738
C -0.098 -1.190 1.447
C 0.770 -0.535 0.417
O 1.427 -1.340 -0.327
O -2.243 -2.732 -1.035
C -2.992 -2.264 -2.058
F -2.271 -1.855 -3.094
F -3.755 -3.272 -2.465
F -3.794 -1.268 -1.693
C 1.125 0.871 0.380
C 0.175 1.839 0.715
C 0.528 3.179 0.690
C 1.829 3.551 0.361
C 2.776 2.586 0.030
C 2.423 1.246 0.020
H 0.914 -2.215 -0.184
H -1.016 -3.267 1.222
H 0.579 -1.504 2.249
H -0.789 -0.454 1.859
H -0.840 1.540 0.931
H -0.209 3.934 0.920
H 2.103 4.597 0.355
H 3.784 2.881 -0.225
H 3.144 0.485 -0.243

26
product, +110 kJ/mol relative to the reactant
O -0.319 -1.097 -0.791
C -1.141 -1.984 -0.188
C -0.933 -2.222 1.102
C 0.209 -1.347 1.525
C 0.734 -0.788 0.174
O 1.894 -1.429 -0.240
O -2.061 -2.580 -0.996
C -2.807 -1.768 -1.796
F -2.146 -1.372 -2.871
F -3.856 -2.466 -2.186
F -3.226 -0.686 -1.148
C 0.960 0.699 0.150
C -0.123 1.546 0.387
C 0.051 2.922 0.383
C 1.311 3.463 0.140
C 2.388 2.622 -0.100
C 2.216 1.240 -0.095
H 1.734 -2.377 -0.221
H -1.514 -2.884 1.717
H 1.021 -1.871 2.026
H -0.118 -0.538 2.179
H -1.106 1.125 0.558
H -0.794 3.571 0.563
H 1.448 4.535 0.136
H 3.367 3.037 -0.296
H 3.050 0.583 -0.287

Bond lengths, start to saddle to product (Å; atoms in order): C3-H18 1.09, 1.90, 2.98; O1-C5 3.24, 2.33, 1.46; O6-H18 2.57, 1.02, 0.96